Calculated reaction energies (electronic energies, gas phase; products apart; closed-shell steps only; machine-learned potential, ±0.6 kcal/mol)

reaction, reaction energy (kcal/mol)
C=C(C(=O)O)C(CCC)SC>>C=S.CCC/C=C(/C)C(=O)O,26.2
C=C(C(=O)O)C(CCC)SC>>C=C=C(O)O.CC/C=C\SC,69.5
N[C@@H]1ONS[C@@H](S)O1>>NC(OC=S)ONS,4.7
N[C@@H]1ONS[C@@H](S)O1>>NC(O)ONSC=S,-0.9
N[C@@H]1ONS[C@@H](S)O1>>NC1ON[SH+]C([S-])O1,43.8
N[C@@H]1ONS[C@@H](S)O1>>N=COC(S)SNO,4.1